Isomers, calculated energies in kJ/mol (gas phase, electronic energies; best shapes found; ±3 kJ/mol)

C[C@](Cl)(OC(=N)S)[C@@H](N)S  0
C[C@](Cl)(O[C@H]1NS1)[C@@H](N)S  96
C[C@](Cl)(O[C@H]1NS1)[C@@H]([NH3+])[S-]  167